Partners for CC(Br)CO: lowest computed barriers found (gas phase, electronic energies; reactants and products apart; closed-shell steps only; from a machine-learned potential, ±0.6 kcal/mol)

| partner | products | barrier (kcal/mol) | reaction energy (kcal/mol) |
|---|---|---|---|
| phosphaethene | CPOCC(C)Br | 28.0 | -34.5 |
| dimethylborane | CB(C)[C@H](O)[C@@H](C)Br.[H][H] | 28.8 | 5.7 |
| methylborane | CBCC(Br)CO.[H][H] | 29.4 | 2.5 |
| cyclopentadiene | C1=CCCC1.CC(Br)C=O | 40.0 | -3.1 |
| acetic acid | CC(Br)COC(C)(O)O | 40.1 | 1.5 |
| methyl vinyl ether | CO[C@H](C)OC[C@@H](C)Br | 45.1 | -19.8 |
| isoprene | C/C(=C/CBr)CC(C)CO | 61.9 | -20.2 |